Calculated start, saddle point and product (gas phase, electronic energies; ±3 kJ/mol)

C/C=C(\C)[C@@H](C)O[C@H](N)O → C/C=C(\C)C(C)O.NC=O

Start (Å)
C 1.6 -2.0 1.5
C 0.6 -1.2 0.7
C 1.0 -0.1 -0.0
C 2.3 0.6 -0.0
C -0.1 0.6 -0.9
C 0.1 0.2 -2.3
O -1.4 0.2 -0.5
C -1.9 0.9 0.6
N -3.1 0.3 1.1
O -2.1 2.3 0.4
H 2.6 -1.6 1.6
H 1.6 -3.1 1.1
H 1.1 -2.1 2.5
H -0.4 -1.6 0.6
H 2.7 0.6 -1.0
H 2.2 1.6 0.4
H 3.0 0.0 0.6
H 0.0 1.7 -0.8
H -0.6 0.8 -2.9
H -0.1 -0.8 -2.5
H 1.1 0.4 -2.7
H -1.1 0.9 1.4
H -3.7 0.2 0.4
H -2.9 -0.7 1.4
H -2.7 2.3 -0.3

Saddle point (Å), 144 kJ/mol above the start
C 1.2 -2.4 1.1
C 0.4 -1.3 0.4
C 0.9 -0.2 -0.1
C 2.3 0.2 -0.2
C -0.0 0.8 -0.8
C 0.2 0.9 -2.3
O -1.4 0.5 -0.6
C -2.1 1.2 1.0
N -2.7 0.3 1.8
O -2.8 1.9 0.2
H 2.3 -2.2 1.1
H 1.0 -3.4 0.5
H 0.8 -2.6 2.1
H -0.7 -1.5 0.4
H 2.8 -0.1 -1.2
H 2.5 1.2 -0.1
H 2.9 -0.3 0.6
H 0.2 1.8 -0.4
H -0.4 1.6 -2.8
H 0.0 -0.1 -2.8
H 1.3 1.2 -2.5
H -1.1 1.5 1.4
H -3.6 -0.0 1.6
H -2.1 -0.3 2.4
H -2.2 1.5 -0.6

Product (Å), -36 kJ/mol from the start
C 1.0 -2.3 0.7
C 0.2 -1.3 -0.1
C 0.7 -0.1 -0.6
C 2.1 0.4 -0.4
C -0.2 0.8 -1.4
C 0.3 0.9 -2.8
O -1.5 0.4 -1.5
C -1.9 0.5 2.1
N -2.3 0.7 3.4
O -2.6 0.7 1.1
H 2.0 -2.0 0.9
H 1.1 -3.2 0.1
H 0.5 -2.5 1.6
H -0.8 -1.5 -0.4
H 2.7 0.2 -1.2
H 2.1 1.5 -0.2
H 2.5 0.0 0.5
H -0.2 1.8 -0.9
H -0.3 1.6 -3.4
H 0.3 -0.0 -3.3
H 1.3 1.3 -2.8
H -0.8 0.2 2.0
H -3.2 1.0 3.6
H -1.6 0.6 4.1
H -1.9 0.5 -0.6

Changing bonds at start, saddle and product (Å; atoms numbered as listed): O7–C8 1.41, 1.92, 3.61; O10–H25 0.96, 1.15, 1.88; O7–H25 2.47, 1.31, 0.97